Calculated relative energies of isomers, kcal/mol (gas phase, no zero-point energy; best shapes found; machine-learned potential, ±0.6 kcal/mol)

CC#CCC1=COCC1=S < CC#CCC(=C=O)C(C)=S < CC#CC/C(C=O)=C/C=S < CC#CC/C(C=O)=C1/CS1
0.0, 5.2, 11.1, 15.4

C/C(=C\O)C1=[S+]C=CC1 < C/C(CO)=C1/C=CC=[S+]1 < CC(C=[OH+])c1cccs1 < C=C(C[OH2+])c1cccs1
0.0, 1.1, 9.7, 21.9

CCC(C=O)SC=O < C=CC(CO)SC=O < C[C@H](C=O)[C@H](O)C=S < C[C@H]1[C@H](O)[C@H]1SC=O < C/C=C\C(O)OC=S
0.0, 12.9, 13.0, 15.8, 17.0

C[C@@]12CC[C@@H](C=[N+]1[O-])C2 < C[C@]12CC[C@H](C1)/C2=N/O < C[C@]12CC[C@H](C1)[C@@H]2N=O
0.0, 14.6, 26.1